Calculated reaction energies (gas phase, electronic energies; products apart; closed-shell steps only; from a machine-learned potential, ±0.5 kcal/mol)

{
  "reactant": "CC=C=C(CC)COC",
  "reactions_kcal_mol": [
    {
      "product": "C=C(/C=C\\C)CC.C=O",
      "reaction_energy": -1.0,
      "type": "loss of formaldehyde"
    },
    {
      "product": "C=C.CCC#CCOC",
      "reaction_energy": 29.1,
      "type": "loss of ethylene"
    },
    {
      "product": "CCC#CC(C)COC",
      "reaction_energy": -0.4,
      "type": "[1,3] shift of a group"
    },
    {
      "product": "C=C(C#CC)CC.CO",
      "reaction_energy": 12.5,
      "type": "loss of methanol"
    },
    {
      "product": "C/C=C\\C1(CC)COC1",
      "reaction_energy": -8.2
    }
  ]
}

* * *

{
  "reactant": "CC1=C(CF)C1C",
  "reactions_kcal_mol": [
    {
      "product": "C=C1C(=C)C1C.F",
      "reaction_energy": 9.7,
      "type": "loss of hydrogen fluoride"
    },
    {
      "product": "C=C=C(C)C(C)F",
      "reaction_energy": -20.2
    },
    {
      "product": "C=C/C(=C\\C)CF",
      "reaction_energy": -29.4
    },
    {
      "product": "C.CC1=CC/1=C/F",
      "reaction_energy": 26.8,
      "type": "loss of methane"
    },
    {
      "product": "C.C=C1C=C1CF",
      "reaction_energy": 27.6,
      "type": "loss of methane"
    }
  ]
}

* * *

{
  "reactant": "C/C=C/C(=C\\Cl)CC",
  "reactions_kcal_mol": [
    {
      "product": "CCC1=C[C@@H](C)[C@H]1Cl",
      "reaction_energy": 7.6,
      "type": "ring closure (ring of 4)"
    },
    {
      "product": "C/C=C/C1(CCl)CC1",
      "reaction_energy": 9.8
    }
  ]
}

* * *

{
  "reactant": "C[C@@H]1C(=O)CO[C@@H]2CCN12",
  "reactions_kcal_mol": [
    {
      "product": "CC(C(=O)CO)N1C=CC1",
      "reaction_energy": 19.0
    },
    {
      "product": "C/C=C(\\O)COC1CC=N1",
      "reaction_energy": 21.1
    },
    {
      "product": "CC(=O)C(C)N1CCC1=O",
      "reaction_energy": -23.5
    },
    {
      "product": "CC1=C(O)COC2CCN12",
      "reaction_energy": 6.2,
      "type": "[1,3] hydrogen shift"
    }
  ]
}